Isomers, calculated energies in kcal/mol (gas phase, no zero-point energy; best shapes found; ±0.5 kcal/mol)

CS[C@@H](C)[Si@H](C)Br < CSC(C)(C)[SiH2]Br < CS[Si@@H](C)[C@H](C)Br < C[SiH2]C(C)(Br)SC
0.0, 10.8, 12.8, 36.0